Ring closure (ring of 4), calculated (gas phase, electronic energies; ±0.6 kcal/mol)

(barrier; kcal/mol)
O=C=C/C(O)=N/C=O | O=CN1C(=O)C=C1O | 13.5
N/C=C/C=C/O | N[C@H]1C=C[C@@H]1O | 36.4
C=C(S)/C(C)=C\C(C)C | CC1=C(S)CC1C(C)C | 41.4
C=C(S)C1=COCC1 | SC1=C2CCOC2C1 | 43.2
C=N/C=C(\C)SC(=C)C | C=C(C)SC1(C)C=NC1 | 44.0
C=C/C=C(\CC)C(C)F | CC[C@]1([C@@H](C)F)C=CC1 | 50.3